Computed activation energies (electronic energies, gas phase; closed-shell steps only; from a machine-learned potential)

**SC1CN1c1ccco1**
- S=CC/N=C1\CC=CO1: barrier 23.4 ± 0.6 kcal/mol
- S=CCNc1ccco1: barrier 33.9 ± 0.6 kcal/mol
- S=CC/N=C1/CC=CO1: barrier 45.8 ± 0.7 kcal/mol
- [CH2-]/[N+](=C\S)c1ccco1: barrier 46.5 ± 0.6 kcal/mol
- S/C=C/N=C1\CC=CO1: barrier 50.3 ± 0.6 kcal/mol
- C=C(S)/N=C1\CC=CO1: barrier 56.7 ± 0.6 kcal/mol
- S[C@H]1C[C@H]2C=CC(=N1)O2: barrier 62.0 ± 2.1 kcal/mol
- S[C@H]1[C@H]2N1[C@]21C=CCO1: barrier 84.2 ± 0.7 kcal/mol

* * *

**C#CN1O/C1=C\NN**
- C#C/N=C([O-])\C=[NH+]/N: barrier 1.9 ± 2.1 kcal/mol
- C#C/N=C([O-])\C=[NH+]\N: barrier 2.1 ± 2.1 kcal/mol

* * *

**c1ccc(CN2CC2)cc1**
- C1=CC=CCC=1CN1CC1: barrier 108.0 ± 0.8 kcal/mol